Loss of dimethylamine, calculated (gas phase, no zero-point energy; products apart; closed-shell steps only; from a machine-learned potential, ±0.6 kcal/mol)

reaction energy, barrier in kcal/mol
CN(C)C(C)(O)CO>>CC(=O)CO.CNC  11.0  34.6
C/C(N)=C/C(F)N(C)C>>CC(=N)/C=C/F.CNC  27.3  36.7
C[C@@H]1N[C@H]1N(C)C>>CC1C=N1.CNC  32.0  55.4
CNC(C)(CO)OC>>CC(=O)CO.CNC  6.1  66.6
CC(CN(C)C)NC=S>>C=C(C)NC=S.CNC  19.5  67.6
CNC[C@@H](S)[C@@](N)(CCl)SN>>CNC.NSC(N)(C=S)CCl  24.2  73.9
CCC(O)CNC>>CCC=O.CNC  16.8  94.8